Loss of fluoromethane, calculated reaction energy (electronic energies, gas phase; products apart; closed-shell steps only; from a machine-learned potential, ±0.6 kcal/mol)

(reaction energy; kcal/mol)
- CC(NF)C(=O)CO → CF.N=CC(=O)CO: -19
- CC1(CF)CCCN1 → CC1=NCCC1.CF: +14
- CC(C)N(C)CF → C=NC(C)C.CF: +21
- C/C=C(C)/C=C(\F)OC → C/C=C(\C)C=C=O.CF: +10
- CS[C@]1(F)C[C@H]1C → CC1CC1=S.CF: +32